Computed reactant, transition state and product (electronic energies, gas phase; ±0.6 kcal/mol)

OCC1=CCOCC1 → C1CC2(CCO1)CO2

18
reactant, positions in Å
O -1.60 0.12 -2.33
C -1.49 -0.79 -1.24
C -0.45 -0.36 -0.25
C 0.65 -1.08 -0.02
C 1.68 -0.67 0.99
O 1.21 0.33 1.87
C 0.61 1.39 1.15
C -0.68 0.94 0.48
H -0.75 0.13 -2.78
H -1.27 -1.80 -1.59
H -2.48 -0.79 -0.78
H 0.83 -2.00 -0.57
H 2.59 -0.33 0.48
H 1.95 -1.52 1.62
H 1.31 1.77 0.40
H 0.42 2.18 1.87
H -1.46 0.81 1.23
H -1.02 1.69 -0.22

18
transition state, 70.0 kcal/mol above the reactant
O -0.81 0.04 -2.08
C -1.61 -0.76 -1.23
C -0.67 -0.41 -0.14
C 0.58 -1.04 -0.24
C 1.75 -0.47 0.54
O 1.34 0.43 1.56
C 0.48 1.42 1.04
C -0.86 0.81 0.68
H 0.36 -0.52 -1.43
H -1.63 -1.82 -1.49
H -2.62 -0.37 -1.11
H 0.58 -2.11 -0.44
H 2.45 0.04 -0.13
H 2.29 -1.27 1.05
H 0.93 1.89 0.15
H 0.37 2.18 1.81
H -1.36 0.49 1.60
H -1.52 1.52 0.17

18
product, 8.1 kcal/mol relative to the reactant
O -0.54 0.32 -1.75
C -1.59 -0.62 -1.45
C -0.60 -0.28 -0.44
C 0.56 -1.19 -0.12
C 1.74 -0.34 0.33
O 1.39 0.47 1.43
C 0.38 1.40 1.08
C -0.91 0.69 0.67
H 0.82 -1.78 -1.00
H -1.51 -1.56 -1.97
H -2.58 -0.18 -1.39
H 0.27 -1.87 0.68
H 2.08 0.29 -0.50
H 2.57 -0.96 0.66
H 0.72 2.03 0.25
H 0.22 2.03 1.95
H -1.30 0.14 1.53
H -1.66 1.41 0.34

Bond lengths, start to saddle to product (Å; atoms in order): O1–H9 0.96, 1.45, 2.61; O1–C3 2.42, 1.99, 1.44; C4–H9 3.32, 1.32, 1.09


CC1=C(C#CO)[C@@]1(C)[Si@@H](N)O → C=C1C(=C=CO)[C@@]1(C)[Si@@H](N)O ([1,5] hydrogen shift)

22
reactant, positions in Å
C 1.70 2.07 -0.67
C 1.01 0.77 -0.50
C 1.00 -0.52 -0.53
C 1.60 -1.76 -0.75
C 2.04 -2.87 -0.92
O 2.60 -4.04 -1.14
C -0.34 0.14 -0.20
C -1.41 0.17 -1.27
Si -0.88 0.08 1.58
N -1.70 1.55 1.90
O -1.89 -1.16 1.96
H 1.21 2.65 -1.45
H 2.74 1.92 -0.94
H 1.64 2.65 0.25
H 2.01 -4.74 -0.86
H -2.08 1.02 -1.16
H -0.96 0.22 -2.27
H -2.03 -0.74 -1.23
H 0.31 -0.18 2.41
H -1.45 2.38 1.39
H -2.04 1.78 2.82
H -2.80 -1.06 1.66

22
transition state, 45.0 kcal/mol above the reactant
C 1.80 1.07 -0.73
C 0.94 0.43 0.18
C 0.77 -0.91 0.31
C 1.46 -1.78 -0.50
C 2.28 -1.46 -1.44
O 3.21 -1.95 -2.26
C -0.50 -0.11 0.26
C -1.35 -0.15 -1.00
Si -1.32 0.24 1.89
N -1.90 1.85 1.78
O -2.59 -0.74 2.22
H 1.40 1.87 -1.34
H 2.10 -0.08 -1.50
H 2.81 1.24 -0.39
H 3.37 -2.87 -2.03
H -1.86 0.80 -1.15
H -0.74 -0.37 -1.88
H -2.11 -0.93 -0.92
H -0.36 -0.05 2.96
H -1.35 2.54 1.31
H -2.41 2.26 2.55
H -3.40 -0.57 1.73

22
product, -11.0 kcal/mol relative to the reactant
C 1.68 2.19 -0.03
C 0.99 1.08 -0.22
C 0.96 -0.29 -0.60
C 1.52 -1.38 -1.02
C 2.08 -2.49 -1.43
O 2.53 -3.50 -0.63
C -0.34 0.40 -0.25
C -1.31 0.72 -1.37
Si -1.02 -0.05 1.42
N -1.89 1.33 1.96
O -2.04 -1.33 1.40
H 1.19 3.11 0.25
H 2.23 -2.71 -2.48
H 2.75 2.21 -0.16
H 2.34 -3.26 0.28
H -1.96 1.56 -1.10
H -0.77 0.98 -2.28
H -1.94 -0.14 -1.59
H 0.09 -0.50 2.27
H -1.56 2.25 1.72
H -2.33 1.33 2.87
H -2.91 -1.18 1.04

Changing bonds at start, saddle and product (Å; atoms numbered as listed): C1–H13 1.09, 1.42, 5.51; C5–H13 4.85, 1.40, 1.08


CN1SCONC1(C)S → CN1SCO[NH2+]C1(C)[S-] ([1,3] hydrogen shift)

19
reactant, positions in Å
C 1.06 -1.67 0.51
N 0.97 -0.21 0.41
S 1.65 0.38 -1.05
C 0.25 0.09 -2.15
O -0.90 0.72 -1.64
N -1.27 -0.01 -0.44
C -0.36 0.37 0.65
C -0.24 1.87 0.89
S -1.14 -0.29 2.16
H 2.07 -1.96 0.23
H 0.88 -1.96 1.54
H 0.34 -2.19 -0.14
H 0.48 0.57 -3.10
H 0.06 -0.97 -2.28
H -2.19 0.38 -0.23
H 0.22 2.36 0.04
H -1.23 2.30 1.05
H 0.37 2.05 1.77
H -1.43 -1.50 1.65

19
transition state, 29.8 kcal/mol above the reactant
C 1.21 -1.59 0.64
N 0.98 -0.16 0.40
S 1.53 0.35 -1.13
C 0.14 -0.21 -2.11
O -1.06 0.45 -1.72
N -1.36 0.11 -0.34
C -0.31 0.42 0.76
C -0.19 1.91 1.00
S -1.24 -0.51 1.99
H 2.24 -1.79 0.36
H 1.06 -1.80 1.69
H 0.55 -2.25 0.06
H 0.30 0.06 -3.15
H 0.01 -1.29 -2.01
H -2.15 0.72 -0.15
H 0.24 2.41 0.13
H -1.16 2.33 1.23
H 0.47 2.07 1.85
H -1.68 -0.88 0.38

19
product, 18.0 kcal/mol relative to the reactant
C 1.20 -1.62 0.70
N 0.97 -0.19 0.44
S 1.52 0.33 -1.08
C 0.13 -0.17 -2.08
O -1.08 0.49 -1.68
N -1.35 0.11 -0.32
C -0.29 0.39 0.86
C -0.20 1.90 0.96
S -1.14 -0.40 2.18
H 2.24 -1.82 0.45
H 1.02 -1.81 1.75
H 0.56 -2.28 0.11
H 0.30 0.14 -3.11
H -0.03 -1.25 -2.03
H -2.20 0.61 -0.05
H 0.20 2.37 0.06
H -1.18 2.31 1.19
H 0.46 2.12 1.80
H -1.56 -0.89 -0.26

Changing bonds at start, saddle and product (Å; atoms numbered as listed): S9–H19 1.34, 1.71, 2.52; N6–H19 2.57, 1.26, 1.03